Computed barriers for different R in [R]C(Br)C[O-] (gas phase, no zero-point energy; products in contact; closed-shell steps only; lowest routes found)

R = benzyl: [O-]CC(Br)Cc1ccccc1 → C=CCc1ccccc1.[O-]Br

R,barrier / kcal/mol,reaction energy / kcal/mol
trifluoromethyl,39.7 ± 2.1,27.9 ± 0.6
methoxymethyl,52.5 ± 0.5,33.9 ± 0.5
H,55.8 ± 0.3,34.4 ± 0.3
cyanomethyl,57.9 ± 2.1,33.1 ± 0.5
benzyl,58.7 ± 0.8,30.8 ± 0.8